Computed reactions, easiest found (gas phase, electronic energies; products apart; closed-shell steps only; from a machine-learned potential)

**C[C@@H](S)[C@H](F)C(C)(C)CNO**
* C[C@@H](S)[C@H](F)C(C)(C)C=N.O, barrier 60.0 ± 0.8 kcal/mol; energy change -25.9 ± 0.8 kcal/mol
* C/C=C(/F)C(C)(C)CNO.S, barrier 73.7 ± 0.8 kcal/mol; energy change 21.1 ± 0.8 kcal/mol
* C=CC(F)C(C)(C)CNO.S, barrier 74.9 ± 2.2 kcal/mol; energy change 21.1 ± 0.8 kcal/mol
* CC(C)(CF)CNO.CC=S, barrier 81.2 ± 0.8 kcal/mol; energy change 21.5 ± 0.8 kcal/mol
* C=NO.CC(C)[C@@H](F)[C@@H](C)S, barrier 98.5 ± 0.8 kcal/mol; energy change 8.9 ± 0.8 kcal/mol
**C=C1CN/C1=N\NS**
* C=C1CN/C1=[NH+]\N[S-], barrier 33.3 ± 0.6 kcal/mol; energy change 21.2 ± 0.6 kcal/mol
* CC12CN1/C2=N\NS, barrier 93.0 ± 0.6 kcal/mol; energy change 30.5 ± 0.6 kcal/mol
**OCC1=NC([SiH3])CC1**
* OCC1=CCC=N1.[SiH4], barrier 60.3 ± 0.6 kcal/mol; energy change 28.4 ± 0.6 kcal/mol
* OC[C@@H]1CC[C@H]2[SiH2]N12, barrier 61.7 ± 0.6 kcal/mol; energy change 11.4 ± 0.6 kcal/mol
* C=C1CCC=N1.O[SiH3], barrier 73.5 ± 0.6 kcal/mol; energy change -9.6 ± 0.6 kcal/mol
* O/C=C1/CCC=N1.[SiH4], barrier 75.4 ± 0.6 kcal/mol; energy change 24.0 ± 0.6 kcal/mol
* O/C=C1\CCC([SiH3])N1, barrier 75.4 ± 0.6 kcal/mol; energy change 11.6 ± 0.6 kcal/mol
* C=O.[SiH3]C1CCC=N1, barrier 99.7 ± 0.6 kcal/mol; energy change 25.3 ± 0.6 kcal/mol
**C#CC(=C=CC)C#C**
* C#CC1=C(C=C)C1=C, barrier 49.6 ± 0.4 kcal/mol; energy change 1.2 ± 0.3 kcal/mol